Calculated barriers (electronic energies, gas phase; machine-learned potential)

{"reactant": "CC1C(C=O)=C(Cl)OC1(C)C", "reactions_kcal_mol": [{"product": "CC(C)=C(C)/C(=C\\O)C(=O)Cl", "barrier": 40.4, "error": 0.8}, {"product": "C/C(=C(\\C=O)C(=O)Cl)C(C)C", "barrier": 45.0, "error": 0.8}, {"product": "CC(C)=C(C)C(C=O)C(=O)Cl", "barrier": 64.2, "error": 0.8}, {"product": "C[C@@H]1[C@@]2(C=O)C[C@]1(C)O[C@H]2Cl", "barrier": 82.1, "error": 2.1}, {"product": "C=C(C)C(C)/C(=C\\O)C(=O)Cl", "barrier": 89.5, "error": 2.1}, {"product": "CC(=O)C(C)/C(C=O)=C(\\C)Cl", "barrier": 104.2, "error": 2.1}]}